Loss of ketene, calculated (electronic energies, gas phase; products apart; closed-shell steps only; machine-learned potential, ±1.9 kJ/mol)

barrier, reaction energy in kJ/mol
- CC(=O)C(C)(F)N=N → C/C(F)=N/N.C=C=O: 251, 63
- COC1=CC1C(C)=O → C=C=O.COC1=CC1: 253, 134
- C=Cc1ccc(OC(C)=O)cc1 → C=C=O.C=CC1=CCC(=O)C=C1: 312, 217
- CC(=O)OC(CO)C(C)=O → C=C=O.CC(=O)C(O)CO: 323, 148
- CC(=O)C(C)(C)C=C=O → C=C=O.CC(C)=CC=O: 331, 101
- CC(=O)Cc1ccc(-c2ccco2)cc1 → C=C1C=CC(c2ccco2)=CC1.C=C=O: 338, 247